Calculated relative energies of isomers, kJ/mol (electronic energies, gas phase; best shapes found; ±2 kJ/mol)

isomer,energy
N/N=C(\C=O)CC(N)=O,0
NN/C(C=O)=C\C(N)=O,22
N/N=C(C=O)/C=C(/N)O,51
N=C(O)/C=C(/C=O)NN,82

---

isomer,energy
CC[C@H]1CC[C@H]2S[C@@H]12,0
CCC1CCCC1=S,6
CCC1CCC=C1S,17
CCCCCC=C=S,99

---

isomer,energy
C/C(=C\N)[Si](N)(O)COC=O,0
C/C(=C/N)[Si](N)(O)COC=O,1
C[C@]1(C=N)OCOC[Si@@]1(N)O,103
CC(C=N)OCOC[Si](=N)O,285

---

isomer,energy
CCC1CCCPO1,0
CCC1(O)CCCP1,47
CCC(=O)CCCP,72
C/C=C(\O)CCCP,116
CC/C(O)=C\CCP,120

---

isomer,energy
C[C@H](O)C(=S)[Si@](C)(O)Cl,0
C/C(O)=C(/Cl)[Si](C)(O)S,28
C[C@H](O)[C@]1(Cl)S[Si@]1(C)O,75

---

isomer,energy
NC(=O)/C=C/O,0
[O-]/[NH+]=C/C=C/O,263
O/C=C/C1NO1,301